Loss of ethylene, calculated reaction energy (electronic energies, gas phase; products apart; closed-shell steps only; machine-learned potential)

(reaction energy; kcal/mol)
CCOC(=N)BPC → C=C.CPBC(N)=O: +8.2 ± 0.6
CCC1([SiH3])C=CCS[SiH2]1 → C=C.[SiH3]C1=CCCS[SiH2]1: +21.4 ± 0.6
CCS/C(N)=C(/C)NC → C=C.CNC(C)C(N)=S: +10.9 ± 0.6
CCN(C=N)C1=CN1N → C=C.N=C/N=C1\CN1N: +2.7 ± 0.6
C=C(Cl)C(=C=N)OCC → C=C.C=C(Cl)C(=O)C=N: +0.3 ± 0.6
CCC1C=C(CN)SS1 → C=C.NCC1C=CSS1: +28.5 ± 0.6
CCOCCBr → C=C.OCCBr: +17.6 ± 0.4
C=CC(CC)(CC)CBr → C/C=C(/CC)CBr.C=C: +22.3 ± 0.6
CC=C=C(OCC)N(C)Br → C/C=C/C(=O)N(C)Br.C=C: -17.6 ± 0.7
CCP(C)O/C=C/N → C=C.CPO/C=C/N: +33.5 ± 0.6
CCN(O)C#CC#N → C=C.N#CC=C=NO: +11.3 ± 0.6
C=CO/C(C=C)=C\C → C=C.C=CC(=O)C=C: +10.7 ± 0.3